Calculated relative energies of isomers, kcal/mol (gas phase, electronic energies; best shapes found; ±0.3 kcal/mol)

CC1COC(C)(C)O1  0.0
C=CCOC(C)(C)O  13.6
C=C(C)OCC(C)O  15.5